Calculated reaction energies (gas phase, electronic energies; reactants and products apart; closed-shell steps only; ±3 kJ/mol)

product, reaction energy (kJ/mol)

# Nc1ccc(CCCO)cc1
NC1=CCC2(C=C1)CCCO2	99
N=C1C=CC(CCCO)=CC1	112  ([1,3] hydrogen shift)
C=Cc1ccc(N)cc1.CO	100  (loss of methanol)
OCCCC1=C[C@H]2N[C@H]2C=C1	185
C=O.CCc1ccc(N)cc1	79  (loss of formaldehyde)

---

# C1CN2CC1C2.N#CC1=C[SiH2]1
C1=C(C2=NCC3CCN2C3)[SiH2]1	-163
N=C=C1[SiH2]C1C12CCN(C1)C2	-23  (addition)
N=C=C1[SiH2][C@H]1[C@H]1[C@H]2CCN1C2	-21  (addition)
N=C=C1[SiH2][C@H]1[C@H]1CC2CN1C2	-16  (addition)

---

# CNC1CN=N1.O=C1CC=CP1
CN[C@H]1C=NN1[C@H]1CPC(=O)C1	-86  (addition)

---

# C[SiH2]C(F)/N=C/NO
C[SiH2]C(F)N/C=N/O	-23  ([1,3] hydrogen shift)
C[Si@H]1[C@H](F)N1CNO	42
C[SiH2]O.N=C/N=C/F	-209

---

# O[C@]1(F)SP[C@H]1Cl
O=C(F)C(Cl)PS	-51
O=C(F)SPCCl	-61

---

# [BH3-]/[O+]=C(/C)OC(=O)CS
O=C1CS1.[BH3-]/[O+]=C(/C)O	63
[BH3-][OH+]C1(C)OC(=O)CS1	-8
[BH3-]/[O+]=C(/C)O/C(O)=C/S	71  ([1,3] hydrogen shift)